Computed reactions, easiest found (gas phase, electronic energies; reactants and products apart; closed-shell steps only)

reactant: COC(=O)/C(N)=N\O
product: COC(=O)C(=N)NO
barrier: 51.7 ± 0.6 kcal/mol
reaction energy: 3.0 ± 0.6 kcal/mol

reactant: COC(=O)/C(N)=N\O
product: CO.NC(=C=O)N=O
barrier: 55.4 ± 0.6 kcal/mol
reaction energy: 54.3 ± 0.6 kcal/mol

reactant: COC(=O)/C(N)=N\O
product: COC1(O)ON=C1N
barrier: 56.2 ± 0.6 kcal/mol
reaction energy: 25.2 ± 0.6 kcal/mol

reactant: COC(=O)/C(N)=N\O
product: COC(=O)O.N#CN
barrier: 57.2 ± 0.6 kcal/mol
reaction energy: -30.0 ± 0.6 kcal/mol

reactant: COC(=O)/C(N)=N\O
product: COC(=O)C(N)N=O
barrier: 74.0 ± 0.6 kcal/mol
reaction energy: 17.5 ± 0.6 kcal/mol

reactant: COC(=O)/C(N)=N\O
product: C=O.NC(=C=O)NO
barrier: 83.4 ± 0.6 kcal/mol
reaction energy: 56.4 ± 0.6 kcal/mol

reactant: C=C(O)/C=N/C.ClC1=CCSS1
product: CN1C=C(O)C[C@@]2(Cl)SSC[C@@H]12
barrier: 33.7 ± 0.8 kcal/mol
reaction energy: -27.5 ± 0.8 kcal/mol

reactant: C=C(O)/C=N/C.ClC1=CCSS1
product: C/N=C/C(=O)CC1(Cl)CCSS1
barrier: 35.6 ± 0.9 kcal/mol
reaction energy: -29.1 ± 0.8 kcal/mol

reactant: C=C(O)/C=N/C.ClC1=CCSS1
product: C=C(O)[C@@H](NC)[C@@]1(Cl)C=CSS1
barrier: 36.9 ± 0.8 kcal/mol
reaction energy: -16.8 ± 0.8 kcal/mol

reactant: C[C@@H]([C@@H](C)N)[C@H]1CCCN1
product: C[C@@H]([C@@H](C)N)[C@H]1C[CH-]C[NH2+]1
barrier: 78.8 ± 0.7 kcal/mol
reaction energy: 65.9 ± 0.7 kcal/mol

reactant: C[C@@H]([C@@H](C)N)[C@H]1CCCN1
product: C.C[C@@H](C=N)[C@H]1CCCN1
barrier: 83.2 ± 2.1 kcal/mol
reaction energy: 16.1 ± 0.7 kcal/mol

reactant: C[C@@H]([C@@H](C)N)[C@H]1CCCN1
product: CC=N.CCC1CCCN1
barrier: 102.5 ± 0.7 kcal/mol
reaction energy: 18.6 ± 0.7 kcal/mol

reactant: C=C1CC(N)=C(CCl)NN1C
product: CN=C1CC(N)(C(=N)CCl)C1
barrier: 27.9 ± 0.8 kcal/mol
reaction energy: -10.1 ± 0.8 kcal/mol

reactant: C=C1CC(N)=C(CCl)NN1C
product: C=C1[CH-]C(N)=C(CCl)N[NH+]1C
barrier: 66.2 ± 0.8 kcal/mol
reaction energy: 34.4 ± 0.8 kcal/mol

reactant: C=C1CC(N)=C(CCl)NN1C
product: CC1=[N+](C)[N-]C(CCl)=C(N)C1
barrier: 66.7 ± 0.8 kcal/mol
reaction energy: -1.7 ± 0.8 kcal/mol